Calculated barriers (gas phase, no zero-point energy; machine-learned potential, ±2 kJ/mol)

# C[C@H]1C[C@@]1(C)N=N
* C=CC/C(C)=N\N, Ea = 128 kJ/mol
* C=CC/C(C)=N/N, Ea = 210 kJ/mol